Lowest calculated barriers found (gas phase, electronic energies; reactants and products apart; closed-shell steps only; from a machine-learned potential)

{
  "reactant": "CC(=N)NC(C)=O",
  "reactions_kcal_mol": [
    {
      "product": "CC#N.CC(=N)O",
      "barrier": 35.3,
      "reaction_energy": 17.6,
      "error": 0.5
    },
    {
      "product": "C=C([O-])/[NH+]=C(/C)N",
      "barrier": 37.1,
      "reaction_energy": 26.1,
      "error": 0.5,
      "type": "[1,5] hydrogen shift"
    },
    {
      "product": "CC(=O)/N=C(\\C)N",
      "barrier": 41.2,
      "reaction_energy": 2.0,
      "error": 0.5,
      "type": "[1,3] hydrogen shift"
    },
    {
      "product": "CC(=N)/N=C(\\C)O",
      "barrier": 42.5,
      "reaction_energy": 11.9,
      "error": 0.5,
      "type": "[1,3] hydrogen shift"
    },
    {
      "product": "C=C(O)NC(C)=N",
      "barrier": 70.6,
      "reaction_energy": 17.2,
      "error": 0.5,
      "type": "[1,3] hydrogen shift"
    }
  ]
}

{
  "reactant": "CC(=N)C(=O)O.[SiH4]",
  "reactions_kcal_mol": [
    {
      "product": "C[C@@]1(N[SiH3])O[C@H]1O",
      "barrier": 30.8,
      "reaction_energy": -2.1,
      "error": 0.5
    },
    {
      "product": "C/C(N)=C(\\O)O[SiH3]",
      "barrier": 40.8,
      "reaction_energy": -20.7,
      "error": 2.1,
      "type": "addition"
    },
    {
      "product": "CC(N)([SiH3])C(=O)O",
      "barrier": 42.2,
      "reaction_energy": -21.0,
      "error": 0.5,
      "type": "addition"
    },
    {
      "product": "CC(=N)C(=O)O[SiH3].[H][H]",
      "barrier": 46.4,
      "reaction_energy": -15.4,
      "error": 0.5
    },
    {
      "product": "CC(=N)C=O.O[SiH3]",
      "barrier": 48.5,
      "reaction_energy": -15.0,
      "error": 0.6
    },
    {
      "product": "CC(N[SiH3])=C(O)O",
      "barrier": 53.1,
      "reaction_energy": -14.3,
      "error": 0.6,
      "type": "addition"
    }
  ]
}

{
  "reactant": "CC#CC(=N)CCOC",
  "reactions_kcal_mol": [
    {
      "product": "CC#C/C(N)=C/COC",
      "barrier": 66.6,
      "reaction_energy": 0.6,
      "error": 0.6,
      "type": "[1,3] hydrogen shift"
    },
    {
      "product": "C#CC.COCCC#N",
      "barrier": 89.9,
      "reaction_energy": 8.8,
      "error": 0.6
    },
    {
      "product": "CC#C/C=N/CCOC",
      "barrier": 103.4,
      "reaction_energy": 8.2,
      "error": 2.2
    }
  ]
}

{
  "reactant": "O=C(Cl)/C=C1\\CC=C(F)O1",
  "reactions_kcal_mol": [
    {
      "product": "O/C(Cl)=C\\c1ccc(F)o1",
      "barrier": 31.9,
      "reaction_energy": 6.9,
      "error": 0.7,
      "type": "[1,5] hydrogen shift"
    },
    {
      "product": "O=C(F)/C=C\\C=C/C(=O)Cl",
      "barrier": 56.6,
      "reaction_energy": -11.1,
      "error": 0.7
    }
  ]
}